Loss of hydrogen cyanide, calculated (electronic energies, gas phase; products apart; closed-shell steps only)

(barrier, reaction energy; kcal/mol)
- C=NO/C(C)=C\BCN → C#N.CC(=O)CBCN: 27.1 ± 0.7, -33.4 ± 0.6
- C=NN(CCl)C(C)N → C#N.CC(N)NCCl: 65.6 ± 0.6, -6.7 ± 0.6
- C=CC(C#CC)(CC)N=C → C#N.C=CC(=C=CC)CC: 46.1 ± 0.7, -0.8 ± 0.7
- C=NN[C@]1(C(F)=S)N[C@H]1F → C#N.N[C@]1(C(F)=S)N[C@H]1F: 62.6 ± 0.7, -15.0 ± 0.7
- N=COC#CN=S → C#N.O=C=CN=S: 15.5 ± 2.1, -30.3 ± 2.1
- C=NP(O)C(=C)O → C#N.C/C(O)=P/O: 43.0 ± 0.5, +9.2 ± 0.5
- [C-]#[N+]O/C=C/F → C#N.O=C=CF: 67.9 ± 0.6, -47.8 ± 0.4
- C=NC1(Cl)CCC=C1C → C#N.CC1=C(Cl)CCC1: 50.5 ± 0.7, +6.0 ± 0.6
- C#CC(CC)(CC)N=C → C#N.C=C=C(CC)CC: 42.3 ± 0.6, +0.2 ± 0.6
- CC(C)([SiH3])CC=N → C#N.CC(C)(C)[SiH3]: 102.2 ± 0.6, +7.9 ± 0.5